Loss of formaldehyde: 14 computed examples (gas phase, no zero-point energy; products apart; closed-shell steps only; machine-learned potential)

barrier, reaction energy in kJ/mol
- COC1(N)CN[SiH2]N=C1N → C=O.NC1=C(N)N[SiH2]NC1: 244 ± 3, 108 ± 3
- C[C@H]1[C@H](CO)OCNN1C → C=O.CC1COCNN1C: 442 ± 3, 88 ± 3
- C#COC(C#N)OC → C#COC=C=N.C=O: 290 ± 2, 181 ± 2
- OCC1CN=CO1 → C1=NCCO1.C=O: 467 ± 2, 96 ± 2
- C/C=C(\O)C(CO)OCC → C/C=C(\O)COCC.C=O: 418 ± 2, 82 ± 2
- CC(=N)C(=O)OCO → C=O.CC(=N)C(=O)O: 100 ± 2, 71 ± 2
- C#CC(C)(CO)OC → C#CC(C)OC.C=O: 408 ± 1, 92 ± 1
- C/C=C(\O)C(CO)OCC → C=O.CCO/C=C(/O)CC: 195 ± 2, 98 ± 2
- C/C=C/SCO → C=O.CCC=S: 158 ± 2, 75 ± 2
- C/C=C/SCO → C/C=C/S.C=O: 219 ± 2, 79 ± 2
- C=C=C(C)/C=N/N(C)CO → C=C=C(C)/C=[NH+]/[N-]C.C=O: 192 ± 3, 186 ± 3
- C=C(OCO)N(O)CC → C=C(O)N(O)CC.C=O: 200 ± 3, 59 ± 3
- C=C(CO)/C(Cl)=C(/C)Br → C=C=C(Cl)C(C)Br.C=O: 240 ± 3, 134 ± 3
- CC(=C=C=C=S)CO → C=O.CC=C=C=C=S: 276 ± 9, 87 ± 2